Calculated reactions and barriers (electronic energies, gas phase; products apart; closed-shell steps only; machine-learned potential)

O=C([N:2]=[CH2:1])/[CH:3]=N\C#[N:4]>>O=C1[N:2]2[CH2:1][N:4]=C=N[CH:3]12
formed C1-N4, N2-C3
Ea = 47.2 ± 0.6 kcal/mol   ΔE = 40.5 ± 0.6 kcal/mol

N#C/N=[CH:3]\[C:2](=O)N=[CH2:1]>>N#C[N+]#[C-:3].O=[C:2]=N[CH3:1]
broken C2-C3, C3-H4; formed C1-H4
Ea = 54.5 ± 0.7 kcal/mol   ΔE = 12.9 ± 0.6 kcal/mol

O=[C:3](/C=N\C#[N:4])[N:2]=[CH2:1]>>O=[C:3]=CN=C=[NH:4].[CH:1]#[N:2]
broken C1-H5, N2-C3; formed N4-H5
Ea = 58.4 ± 2.1 kcal/mol   ΔE = 18.2 ± 0.6 kcal/mol

C=NC(/[CH:1]=N\C#N)=[O:2]>>C=NC(=[C:1]=NC#N)[OH:2]
broken C1-H3; formed O2-H3
Ea = 64.9 ± 0.6 kcal/mol   ΔE = 28.2 ± 0.6 kcal/mol

C=N[C:1](/[CH:2]=N\C#[N:3])=[O:4]>>C=N[C@:1]12[C@H:2](N=C=[N:3]1)[O:4]2
formed C1-N3, C2-O4
Ea = 73.9 ± 0.6 kcal/mol   ΔE = 72.9 ± 0.6 kcal/mol

C(/N=C\C(N=[CH2:1])=[O:3])#[N:2]>>C1=NC=C([OH:3])N=[CH:1][N:2]=1
broken C1-H4; formed C1-N2, O3-H4
Ea = 102.4 ± 0.6 kcal/mol   ΔE = 12.1 ± 0.6 kcal/mol

---

C=[C:1]1C(N)=C[CH2:2][O:3][C:4]1(C)C>>C=[C:1]=C(N)C=[CH2:2].C[C:4](C)=[O:3]
broken C1-C4, C2-O3
Ea = 57.7 ± 0.7 kcal/mol   ΔE = 37.0 ± 0.7 kcal/mol

CC1(C)O[CH2:2]C=C(N)C1=[CH2:1]>>CC1(C)O[CH:2]=CC(N)=C1[CH3:1]
broken C2-H3; formed C1-H3
Ea = 61.2 ± 0.7 kcal/mol   ΔE = -5.4 ± 0.7 kcal/mol

CC1(C)OC[CH:4]=C([NH2:3])[C:2]1=[CH2:1]>>CC1(C)OC[C@H:4]2C(=[NH:3])[C@@:2]12[CH3:1]
broken N3-H5; formed C1-H5, C2-C4
Ea = 67.5 ± 2.1 kcal/mol   ΔE = 18.8 ± 0.7 kcal/mol

C=C1C(C)(C)O[CH2:3][CH:2]=[C:1]1N>>C=C1C(C)(C)O[C@@H:3]2[C@@:1]1(N)[CH2:2]2
broken C3-H4; formed C1-C3, C2-H4
Ea = 70.8 ± 2.1 kcal/mol   ΔE = 15.5 ± 0.7 kcal/mol

---

O[C:3]1(N=[O:4])OCO[N:2]1C=[CH2:1]>>O/[C:3]1=N\[O:4][CH2:1]/C=[N:2]/OCO1
broken N2-C3; formed C1-O4
Ea = 32.1 ± 0.8 kcal/mol   ΔE = -0.1 ± 0.7 kcal/mol

O=NC1(O)O[CH2:4][O:3][N:2]1C=[CH2:1]>>O=NC(O)(O[CH:4]=[O:3])/[N:2]=C\[CH3:1]
broken N2-O3, C4-H5; formed C1-H5
Ea = 35.0 ± 0.7 kcal/mol   ΔE = -47.7 ± 0.7 kcal/mol

C=CN1O[CH2:1][O:2][C:3]1(O)N=[O:4]>>C=CN(O[CH:1]=[O:2])/[C:3](O)=N\[OH:4]
broken C1-H5, O2-C3; formed O4-H5
Ea = 48.2 ± 0.7 kcal/mol   ΔE = -21.6 ± 0.7 kcal/mol

C=CN1OC[O:1][C:2]1(N=O)[OH:3]>>C=CN(OC[OH:1])[C:2](N=O)=[O:3]
broken O1-C2, O3-H4; formed O1-H4
Ea = 52.9 ± 0.7 kcal/mol   ΔE = -0.3 ± 2.1 kcal/mol